Easiest reactions found, calculated (electronic energies, gas phase; relative to separate molecules)

{"reactant": "O/C=C/CF.c1ccoc1", "reactions_kj_mol": [{"product": "O=C[C@@H](CF)[C@@H]1CC=CO1", "barrier": 143, "reaction_energy": -58, "error": 3, "type": "addition"}, {"product": "FC/C=C/OC1C=COC1", "barrier": 221, "reaction_energy": 6, "error": 3, "type": "addition"}, {"product": "FC/C=C/OC1CC=CO1", "barrier": 223, "reaction_energy": -16, "error": 3, "type": "addition"}, {"product": "O/C(=C/CF)C1C=CCO1", "barrier": 228, "reaction_energy": -30, "error": 3, "type": "addition"}, {"product": "O[C@@H](/C=C/F)[C@H]1C=COC1", "barrier": 252, "reaction_energy": -17, "error": 9, "type": "addition"}]}